Easiest reactions found, calculated (gas phase, no zero-point energy; products apart; closed-shell steps only; from a machine-learned potential, ±0.5 kcal/mol)

CC(C)(C)C(=O)C=O
- CC(C)(C)C=O.[C-]#[O+]: activation energy 57 kcal/mol; energy change -1 kcal/mol  (loss of carbon monoxide)
- CC(C)(C)[C]O.[C-]#[O+]: activation energy 62 kcal/mol; energy change +51 kcal/mol  (loss of carbon monoxide)
- C=C(C)C.O=CC=O: activation energy 76 kcal/mol; energy change +30 kcal/mol
- C=C(C)C.C=O.[C-]#[O+]: activation energy 78 kcal/mol; energy change +30 kcal/mol